Addition, calculated (electronic energies, gas phase; relative to separate molecules; closed-shell steps only; ±0.7 kcal/mol)

barrier, reaction energy in kcal/mol
C=C(C)C#CS.FC(F)=S | C=C(C)C(=C=S)SC(F)F | 26 | -31
Br.CSc1ccccn1 | CSC1(Br)CC=CC=N1 | 37 | 15
CC#Cc1ccccn1.Cl | C/C(Cl)=C\c1ccccn1 | 42 | -31
C=P.FC(F)(F)c1ccccn1 | C=PC1(C(F)(F)F)C=CCC=N1 | 43 | 6
Oc1ccccn1.[SiH4] | OC1=NC([SiH3])C=CC1 | 45 | 0
Brc1ccccn1.C=CO | O=CCC1C=NC(Br)=CC1 | 47 | 2
C=C(C)c1ccccn1.S | C=C(C)C1=NCC=CC1S | 51 | 13
C=C=C1OC1O.OCN1NC1O | OCN1N[C@H]1OC/C=C1\O[C@H]1O | 52 | -31
c1ccncc1.c1ccoc1 | C1=CC(c2ccco2)N=CC1 | 53 | 8
CC#Cc1ccccn1.[SiH4] | CC([SiH3])=C=C1CC=CC=N1 | 54 | 1
FC(F)c1ccccn1.NN | NNC1(C(F)F)CC=CC=N1 | 57 | 9
Cc1ccccn1.NO | CC1=CC(ON)CC=N1 | 63 | 15
O=C(O)c1ccccn1.S | O=C(O)C1=CCC(S)C=N1 | 68 | 17
CC(=O)O.Oc1ccccn1 | O=C(O)CC1(O)C=CCC=N1 | 69 | 17
CC(C)(O)CS.CN(S)C(=O)Br | CN(S)[C@](O)(Br)[C@H](S)C(C)(C)O | 80 | 1